Calculated reaction path (electronic energies, gas phase; machine-learned potential, ±0.02 eV)

C=C1C=CNC=C1N → Cc1cc[nH+][cH-]c1=N ([1,4] hydrogen shift)

Start (Å)
C -1.40 1.49 -0.78
C -0.37 0.67 -0.44
C 0.95 0.78 -1.02
C 1.97 -0.01 -0.63
N 1.79 -0.98 0.31
C 0.54 -1.19 0.86
C -0.52 -0.41 0.53
N -1.77 -0.57 1.15
H -2.36 1.44 -0.29
H -1.25 2.27 -1.52
H 1.13 1.55 -1.76
H 2.97 0.08 -1.04
H 2.56 -1.57 0.58
H 0.46 -2.00 1.57
H -1.86 -1.45 1.63
H -2.52 -0.46 0.49

Saddle point (Å), 1.68 eV above the start
C -1.58 1.24 -0.67
C -0.33 0.62 -0.36
C 0.92 0.79 -0.95
C 1.99 0.01 -0.55
N 1.80 -0.96 0.36
C 0.59 -1.25 0.91
C -0.51 -0.47 0.59
N -1.80 -0.60 0.94
H -2.05 1.76 0.16
H -1.63 1.79 -1.60
H 1.08 1.56 -1.69
H 3.00 0.15 -0.91
H 2.60 -1.50 0.66
H 0.55 -2.11 1.55
H -2.05 -1.49 1.35
H -2.23 0.10 -0.12

Product (Å), +0.26 eV from the start
C -1.60 1.28 -0.73
C -0.40 0.49 -0.36
C 0.83 0.71 -0.92
C 1.95 -0.05 -0.56
N 1.77 -1.01 0.36
C 0.60 -1.29 0.96
C -0.59 -0.56 0.64
N -1.77 -0.76 1.16
H -2.02 1.77 0.16
H -1.37 2.03 -1.48
H 0.95 1.48 -1.66
H 2.94 0.08 -0.97
H 2.57 -1.56 0.63
H 0.61 -2.09 1.68
H -1.74 -1.52 1.83
H -2.39 0.62 -1.09

Bond lengths, start to saddle to product (Å; atoms in order): N8-H16 1.01, 1.34, 2.71; C1-H16 2.59, 1.42, 1.09